Computed reactions, easiest found (electronic energies, gas phase; products apart; from a machine-learned potential)

**CC[C@@H]1N=N[C@@]1(O)Br**

| product | barrier (kcal/mol) | reaction energy (kcal/mol) |
|---|---|---|
| CC/C=C(\O)Br.N#N | 31.8 ± 2.1 | -53.1 ± 0.6 |
| Br.CCC1N=NC1=O | 38.0 ± 0.6 | +8.1 ± 0.6 |
| CC/C=N\N=C(\O)Br | 41.1 ± 0.6 | -14.3 ± 0.6 |
| CC/C=N/N=C(\O)Br | 42.8 ± 0.6 | -18.3 ± 0.6 |
| Br.CCC1=NN=C1O | 53.6 ± 0.6 | +30.4 ± 0.6 |
| CCC(N=N)C(=O)Br | 54.1 ± 0.6 | -15.3 ± 0.6 |